[R]NC(=S)NCl ([1,3] hydrogen shift): computed barriers for 7 substituents R (electronic energies, gas phase; lowest routes found)

R = ethyl: CCNC(=S)NCl → CCN/C(S)=N\Cl

barrier, kJ/mol
NC(=O)NC(=S)NCl → NC(=O)N/C(S)=N\Cl: 110 ± 2
NC(=S)NCl → N/C(S)=N\Cl: 119 ± 2
CCNC(=S)NCl → CCN/C(S)=N\Cl: 124 ± 2
CC(=O)ONC(=S)NCl → CC(=O)ON/C(S)=N\Cl: 125 ± 3
S=C(NCl)NCCl → S/C(=N/Cl)NCCl: 130 ± 2
Cc1ccc(NC(=S)NCl)cc1 → Cc1ccc(N/C(S)=N\Cl)cc1: 131 ± 4
S=C(NCl)Nc1ccc(Cl)cc1 → S/C(=N/Cl)Nc1ccc(Cl)cc1: 136 ± 4